Calculated reactions and barriers (electronic energies, gas phase; products apart; closed-shell steps only)

reactant: CC1=CN[CH:1]=[CH:2]C1Cl
product: CC1=CN[C:1][CH2:2]C1Cl
bonds: broken C1–H3; formed C2–H3
barrier: 281 ± 2 kJ/mol
reaction energy: 174 ± 2 kJ/mol

reactant: C[C:1]1=[CH:2][NH:3]C=C[CH:4]1[Cl:5]
product: C[C:1]1([Cl:5])[CH2:2][N:3]=CC=[CH:4]1
bonds: broken N3–H6, C4–Cl5; formed C1–Cl5, C2–H6
barrier: 289 ± 2 kJ/mol
reaction energy: 31 ± 2 kJ/mol

reactant: C[C:1]1=C[NH:2][CH:3]=[CH:4]C1Cl
product: C[C@:1]12C=[N:2][CH2:3][C@H:4]1[C@H]2Cl
bonds: broken N2–H5; formed C1–C4, C3–H5
barrier: 290 ± 2 kJ/mol
reaction energy: 79 ± 2 kJ/mol

reactant: C[C:1]1=CNC=C[CH:2]1Cl
product: C[CH:1]1C=[NH+][CH-]C=[C:2]1Cl
bonds: broken C2–H3; formed C1–H3
barrier: 376 ± 9 kJ/mol
reaction energy: 123 ± 2 kJ/mol

reactant: C[C:1]1=[CH:2][NH:3]C=C[CH:4]1Cl
product: C[C:1]#[CH:2].Cl/[CH:4]=C\C=[NH:3]
bonds: broken C1–C4, C2–N3
barrier: 401 ± 2 kJ/mol
reaction energy: 257 ± 2 kJ/mol

reactant: ClC1C([CH3:1])=[CH:2]N[CH:3]=[CH:4]1
product: Cl[C@H]1C(=[CH2:1])[C@H:2]2N[C@H:3]2[CH2:4]1
bonds: broken C1–H5; formed C2–C3, C4–H5
barrier: 432 ± 3 kJ/mol
reaction energy: 114 ± 2 kJ/mol

* * *

reactant: N1O[CH:2]([Br:1])[CH2:3][SiH2:4]1
product: N(O[CH:2]=[CH2:3])[SiH2:4][Br:1]
bonds: broken Br1–C2, C3–Si4; formed Br1–Si4
barrier: 122 ± 2 kJ/mol
reaction energy: -48 ± 2 kJ/mol

reactant: N1O[CH:2]([Br:1])[CH2:3][SiH2]1
product: N1O[CH:2]=[CH:3][SiH2]1.[BrH:1]
bonds: broken Br1–C2, C3–H4; formed Br1–H4
barrier: 138 ± 2 kJ/mol
reaction energy: 73 ± 2 kJ/mol

reactant: C1[CH:2]([Br:1])O[NH:4][SiH2:3]1
product: C([CH:2]1O[NH:4]1)[SiH2:3][Br:1]
bonds: broken Br1–C2, Si3–N4; formed Br1–Si3, C2–N4
barrier: 237 ± 2 kJ/mol
reaction energy: -4 ± 2 kJ/mol

reactant: Br[CH:1]1[CH2:2][SiH2]N[O:3]1
product: Br/[CH:1]=[CH:2]/[SiH2]N[OH:3]
bonds: broken C1–O3, C2–H4; formed O3–H4
barrier: 335 ± 2 kJ/mol
reaction energy: 49 ± 2 kJ/mol

* * *

reactant: C=CC1([SH:1])C(C)(C)NNC=[N:2]1
product: C=CC1([S-:1])C(C)(C)N[NH+]=C[NH:2]1
bonds: broken S1–H3; formed N2–H3
barrier: 115 ± 3 kJ/mol
reaction energy: 52 ± 3 kJ/mol

reactant: C=C[C:1]1(S)N=C[NH:2][NH:3][C:4]1(C)C
product: C=C/[C:1](S)=N/C=[NH:2].C[C:4](C)=[NH:3]
bonds: broken C1–C4, N2–N3
barrier: 191 ± 3 kJ/mol
reaction energy: 32 ± 3 kJ/mol

reactant: C=C[C:1]1(S)N=C[NH:2][NH:3][C:4]1(C)C
product: C=C/[C:1](S)=N\C=[NH:2].C[C:4](C)=[NH:3]
bonds: broken C1–C4, N2–N3
barrier: 239 ± 3 kJ/mol
reaction energy: 36 ± 3 kJ/mol

reactant: C=[CH:1][C:2]1([SH:3])N=CNNC1(C)C
product: C=[CH2:1].CC1(C)NNC=N[C:2]1=[S:3]
bonds: broken C1–C2, S3–H4; formed C1–H4
barrier: 322 ± 3 kJ/mol
reaction energy: 68 ± 3 kJ/mol

reactant: C=C[C:1]1([SH:2])N=CNN[C:3]1(C)C
product: C=C[C:1](/N=C\NN[CH:3](C)C)=[S:2]
bonds: broken C1–C3, S2–H4; formed C3–H4
barrier: 347 ± 3 kJ/mol
reaction energy: 45 ± 3 kJ/mol